Calculated start, saddle point and product (gas phase, electronic energies; machine-learned potential, ±0.6 kcal/mol)

C[SiH2]C1C/C1=C\C=O → C[SiH2]/C=C1\C=COC1 ([1,5] shift of a group)

Reactant (Å):
C -0.308 1.241 -2.466
Si -1.219 -0.037 -1.462
C -1.073 0.315 0.359
C -1.009 -0.878 1.346
C 0.160 -0.072 1.045
C 1.454 0.141 1.258
C 2.236 -0.717 2.167
O 1.781 -1.641 2.804
H -0.723 2.235 -2.293
H 0.747 1.262 -2.195
H -0.382 1.029 -3.532
H -0.643 -1.382 -1.678
H -2.646 -0.061 -1.844
H -1.561 1.208 0.736
H -1.061 -1.878 0.933
H -1.464 -0.758 2.318
H 1.971 0.957 0.767
H 3.308 -0.466 2.243

Transition state (Å), 31.4 kcal/mol above it:
C -0.172 1.644 -2.332
Si -1.150 0.223 -1.626
C -1.107 0.238 0.233
C -0.659 -1.050 1.888
C 0.010 -0.192 0.967
C 1.374 -0.293 0.826
C 1.973 -0.874 1.975
O 1.316 -1.433 2.878
H -0.587 2.600 -2.014
H 0.868 1.600 -2.006
H -0.185 1.613 -3.422
H -0.575 -1.055 -2.095
H -2.560 0.308 -2.059
H -1.980 0.526 0.808
H -0.588 -2.116 1.750
H -1.419 -0.673 2.558
H 1.956 0.203 0.066
H 3.055 -0.770 2.111

Product (Å), at -20.0 kcal/mol:
C -0.312 2.108 -1.947
Si -0.949 0.365 -1.748
C -1.146 -0.105 0.032
C -0.255 -0.934 2.272
C -0.142 -0.555 0.811
C 1.254 -0.791 0.485
C 1.856 -1.257 1.590
O 1.056 -1.381 2.676
H -1.011 2.829 -1.522
H 0.644 2.225 -1.436
H -0.169 2.354 -2.999
H -0.000 -0.566 -2.401
H -2.260 0.235 -2.420
H -2.122 -0.010 0.498
H -0.958 -1.750 2.437
H -0.527 -0.087 2.900
H 1.727 -0.633 -0.469
H 2.882 -1.549 1.749

Bond lengths, start to saddle to product (Å; atoms in order): C3-C4 1.55, 2.14, 2.55; C4-O8 3.24, 2.24, 1.44


C=N[C@@H]1OCC[C@@H](O)C1=C → C=C(/C=N/C)C(O)CC=O

Reactant (Å):
C -1.915 -2.081 0.559
N -1.237 -1.286 1.275
C -0.896 0.011 0.733
O -1.262 0.230 -0.628
C -0.251 -0.227 -1.529
C 0.956 0.710 -1.488
C 1.077 1.318 -0.084
O 0.345 2.537 0.009
C 0.578 0.304 0.910
C 1.356 -0.295 1.808
H -2.175 -3.048 0.975
H -2.256 -1.836 -0.446
H -1.478 0.740 1.300
H 0.045 -1.243 -1.255
H -0.714 -0.261 -2.512
H 1.859 0.152 -1.737
H 0.853 1.526 -2.203
H 2.108 1.580 0.137
H -0.539 2.355 -0.327
H 2.399 -0.021 1.896
H 0.965 -1.057 2.465

Transition state (Å), 56.1 kcal/mol above it:
C -1.088 -2.174 -0.387
N -0.289 -1.621 0.551
C -0.700 -0.394 0.928
O -1.341 0.465 -0.526
C -0.624 0.018 -1.506
C 0.865 0.056 -1.256
C 1.190 0.956 -0.053
O 0.987 2.327 -0.372
C 0.396 0.573 1.194
C 0.624 1.113 2.389
H -0.831 -3.185 -0.686
H -2.164 -1.952 -0.377
H -1.649 -0.275 1.449
H -0.842 -1.429 -1.420
H -1.050 0.136 -2.500
H 1.215 -0.952 -1.012
H 1.389 0.419 -2.139
H 2.255 0.868 0.156
H 0.037 2.479 -0.350
H 1.433 1.813 2.538
H 0.006 0.866 3.241

Product (Å), at -6.8 kcal/mol:
C -0.256 -3.200 0.518
N 0.156 -1.831 0.281
C -0.386 -0.933 1.002
O -0.883 2.573 -1.449
C -0.521 1.572 -2.027
C 0.566 0.656 -1.552
C 1.018 0.895 -0.111
O 1.460 2.223 0.067
C -0.041 0.488 0.892
C -0.638 1.355 1.716
H 0.620 -3.792 0.779
H -1.002 -3.292 1.315
H -1.135 -1.183 1.764
H -0.664 -3.615 -0.402
H -0.989 1.296 -2.988
H 0.248 -0.378 -1.684
H 1.415 0.809 -2.226
H 1.885 0.258 0.064
H 0.739 2.790 -0.232
H -0.395 2.406 1.707
H -1.378 1.012 2.427

Changing bonds at start, saddle and product (Å; atoms numbered as listed): C3-O4 1.43, 1.81, 4.31; C5-H14 1.09, 1.47, 5.44; C1-H14 2.80, 1.30, 1.09


CC#[O+].S=C=S → C1=[S+]S1.C=C=O

Reactant (Å):
S 0.354 -2.473 0.294
C -0.062 -2.025 -1.142
S -0.476 -1.570 -2.562
C -0.186 1.183 0.177
C 0.322 0.621 1.396
O 0.717 0.250 2.370
H -1.216 1.493 0.364
H 0.442 2.041 -0.073
H -0.142 0.416 -0.602

Transition state (Å), 86.6 kcal/mol above it:
S 0.564 -2.156 0.561
C 0.073 -1.479 -0.912
S -0.009 -1.933 -2.457
C -0.321 1.613 0.466
C 0.182 0.604 1.126
O 0.614 -0.370 1.630
H -1.367 1.859 0.598
H 0.344 2.254 -0.101
H -0.328 -0.460 -0.687

Product (Å), at 53.6 kcal/mol:
S 0.608 -2.192 -0.302
C -0.277 -1.496 -1.503
S -0.016 -2.860 -2.388
C -0.112 1.922 1.123
C 0.256 0.685 1.302
O 0.587 -0.431 1.451
H -1.116 2.217 1.383
H 0.621 2.646 0.802
H -0.798 -0.558 -1.643

Bond lengths, start to saddle to product (Å; atoms in order): C4-H9 1.09, 2.37, 3.78; S1-S3 3.11, 3.08, 2.28; C2-H9 2.50, 1.12, 1.08